Computed reactant, transition state and product (gas phase, electronic energies; ±0.8 kcal/mol)

C[O-].O=[N+]([O-])c1ccccn1 → CO.[O-]N([O-])c1cccc#[n+]1 (hydrogen transfer between molecules)

Reactant (Å):
C -0.800 -0.861 0.334
C -0.271 0.123 -0.497
C 0.258 1.252 0.132
N 0.291 1.442 1.457
C -0.224 0.477 2.188
C -0.785 -0.697 1.715
N -0.185 0.699 3.656
O -0.673 -0.179 4.365
O 0.320 1.721 4.082
H -1.222 -1.755 -0.104
H -0.314 0.008 -1.632
H 0.680 2.052 -0.461
H -1.181 -1.428 2.400
C 0.885 -0.587 -3.549
O -0.399 -0.285 -3.221
H 1.350 0.116 -4.277
H 1.588 -0.585 -2.672
H 1.017 -1.596 -4.003

Transition state (Å), 9 kcal/mol above it:
C -1.327 -1.799 0.243
C -0.815 -0.954 -0.730
C -0.150 0.255 -0.418
N -0.007 0.566 0.906
C -0.500 -0.261 1.803
C -1.174 -1.449 1.579
N -0.299 0.145 3.229
O -0.908 -0.500 4.085
O 0.446 1.071 3.478
H -1.840 -2.717 -0.020
H -0.925 -1.208 -1.777
H 0.217 1.057 -1.521
H -1.545 -2.044 2.397
C 1.854 1.552 -2.673
O 0.481 1.607 -2.547
H 2.317 2.552 -2.726
H 2.327 1.036 -1.816
H 2.179 1.011 -3.578

Product (Å), at 8 kcal/mol:
C -1.332 -1.835 0.295
C -0.813 -0.987 -0.674
C -0.138 0.228 -0.379
N -0.006 0.522 0.961
C -0.503 -0.302 1.855
C -1.181 -1.489 1.634
N -0.305 0.101 3.284
O -0.914 -0.543 4.140
O 0.441 1.028 3.538
H -1.847 -2.751 0.028
H -0.930 -1.255 -1.719
H 0.245 1.198 -1.751
H -1.555 -2.085 2.450
C 1.873 1.616 -2.752
O 0.483 1.675 -2.638
H 2.314 2.619 -2.809
H 2.321 1.104 -1.892
H 2.179 1.074 -3.658

Changing bonds at start, saddle and product (Å; atoms numbered as listed): C3–H12 1.08, 1.41, 1.72; H12–O15 3.77, 1.19, 1.04